Computed reactions and their energies (gas phase, electronic energies; products apart; closed-shell steps only; from a machine-learned potential, ±3 kJ/mol)

Start: CS[C@H]1ON[C@@H]2[C@H](C)[C@@H]21
1. CS/C=C/C(C)/C=[NH+]/[O-]; reaction energy 14 kJ/mol

---

Start: CSNN(F)C(C)OON
1. CS/N=N/C(C)OON.F; reaction energy -134 kJ/mol

---

Start: OC(=S)C1=CONC(=S)N1
1. N=C([S-])/[NH+]=C(\C=O)C(O)=S; reaction energy -15 kJ/mol
2. O=C(S)C1=CONC(=S)N1; reaction energy -2 kJ/mol
3. O=C([S-])C1=[NH+]C(=S)NC1O; reaction energy -122 kJ/mol
4. OC(=S)C1=CON=C(S)N1; reaction energy 22 kJ/mol
5. O[C@]1(S)C2=NC(=S)NO[C@H]21; reaction energy 266 kJ/mol
6. O/C=C(\N=C1/NS1)C(O)=S; reaction energy 15 kJ/mol

---

Start: C#C[C@H](C=S)[C@H](C)CC
1. CCC(C)c1ccsc1; reaction energy -225 kJ/mol
2. CCC(C)C1=C=CSC1; reaction energy 71 kJ/mol
3. C#C/C=C\S.C/C=C\C; reaction energy 79 kJ/mol
4. C/C=C/C.C=C=CC=S; reaction energy 67 kJ/mol

---

Start: C[C@]12CS[C@H](CO[C@@H]1Cl)O2
1. C[C@@]1(Cl)CS[C@@H]2CO[C@H]1O2; reaction energy -9 kJ/mol
2. C[C@@]1(CS)OC=CO[C@@H]1Cl; reaction energy 56 kJ/mol
3. C[C@]1(O)CSC=CO[C@@H]1Cl; reaction energy 39 kJ/mol
4. C=C1CS[C@@H](O)CO[C@@H]1Cl; reaction energy 78 kJ/mol
5. CC1=C(Cl)OCC(O)SC1; reaction energy 55 kJ/mol
6. C[C@]12CS[C@H]([CH-][OH+][C@@H]1Cl)O2; reaction energy 325 kJ/mol
7. C=C1O[C@H](SC)CO[C@@H]1Cl; reaction energy 88 kJ/mol

---

Start: C=COC(C)(CC)CN
1. C=C(CC)CN.CC=O; reaction energy 34 kJ/mol
2. C/C=C(\C)CN.CC=O; reaction energy 29 kJ/mol
3. CC/C(C)=C/N.CC=O; reaction energy 12 kJ/mol
4. CC/C(C)=C\N.CC=O; reaction energy 12 kJ/mol
5. C/C=C(/C)CN.CC=O; reaction energy 31 kJ/mol
6. CC[C@]1(C)CN[C@@H](C)O1; reaction energy -83 kJ/mol
7. C/C=C(/C)CN.C=CO; reaction energy 70 kJ/mol
8. C=COC(C)CC.C=N; reaction energy 92 kJ/mol

---

Start: C=NC#CC(C)CC
1. CCC(C)=C=C=NC; reaction energy -5 kJ/mol
2. CN=C=C1[C@H](C)[C@H]1C; reaction energy 21 kJ/mol
3. CN=C=C1[C@H](C)[C@@H]1C; reaction energy 25 kJ/mol
4. CC1C=C=NCCC1; reaction energy -54 kJ/mol

---

Start: C=CC1(CP)COCO1
1. C/C=C(/CP)COC=O; reaction energy -78 kJ/mol
2. C1OCC2(CCPC2)O1; reaction energy -98 kJ/mol
3. C=CC(=C)COCOP; reaction energy 12 kJ/mol
4. C=C=C(CP)COCO; reaction energy 86 kJ/mol

---

Start: C=C=N[C@]1(O)C[C@H]1CC
1. CC#N.CCC1CC1=O; reaction energy -12 kJ/mol
2. C=C1N=C(O)CC1CC; reaction energy -201 kJ/mol
3. CC#N.CCC1C=C1O; reaction energy 81 kJ/mol
4. C=C/N=C(/O)C/C=C/C; reaction energy -109 kJ/mol
5. C#C/N=C(/O)C(C)CC; reaction energy -53 kJ/mol
6. C=C=N.CCC1CC1=O; reaction energy 104 kJ/mol
7. C=C=NC(=O)C(C)CC; reaction energy -105 kJ/mol

---

Start: C/C(N)=C(\N)C/N=N\C=N
1. CC(=N)C1(N)CNN=CN1; reaction energy -149 kJ/mol
2. C/C(N)=C(N)/C=N\N=C/N; reaction energy -116 kJ/mol
3. C/C(N)=C(N)/C=[NH+]/[N-]C=N; reaction energy -32 kJ/mol

---

Start: C[C@H]1[C@@]2(C)CC=C[C@]1(N)C2
1. C=C/C=C(/N)C(C)C(=C)C; reaction energy 49 kJ/mol
2. CCC1(C)CC=CC(=N)C1; reaction energy -54 kJ/mol
3. CC1C(=N)C=CCC1(C)C; reaction energy -58 kJ/mol
4. C[C@@]12C[C@H]3C[C@@H]1[C@](N)(C3)C2; reaction energy -54 kJ/mol
5. C=CC[C@@]1(C)CC(=N)[C@H]1C; reaction energy 61 kJ/mol
6. CCC1(C)CC=C=C(N)C1; reaction energy 130 kJ/mol

---

Start: C[C@]12C=C1[C@@](N)(CO)CO2
1. C=O.CC1=CC/1=C(/N)CO; reaction energy 77 kJ/mol